Calculated reaction energies (electronic energies, gas phase; relative to separate molecules; machine-learned potential, ±0.5 kcal/mol)

CC(C)C1CO1.P
* CC(C)C1CO[PH3]1, reaction energy -10.8 kcal/mol
* CC(C)C(P)CO, reaction energy -33.0 kcal/mol
* CC(C)C(C)OP, reaction energy -42.9 kcal/mol
* CC1CO[PH3]C1C, reaction energy -20.8 kcal/mol

Br[C@H]1O[C@@H]1C1CCC1
* O=CC(Br)C1CCC1, reaction energy -21.1 kcal/mol